Calculated reaction energies (electronic energies, gas phase; products apart, ions in contact; closed-shell steps only; machine-learned potential)

Start: CP(C)CS(=O)[O-]

| product | reaction energy (kJ/mol) |
|---|---|
| C=S=O.CP(C)[O-] | 88 ± 2 |
| CP(C)/C=S(/[O-])O | 112 ± 2 |
| CP(C)/C=S(\[O-])O | 112 ± 2 |

* * *

Start: COC(CN)/C(C)=N/CF

| product | reaction energy (kJ/mol) |
|---|---|
| C/C(=C\CN)NCF.C=O | 52 ± 3 |
| CC(=C\CN)/N=C\F.CO | 61 ± 3 |

* * *

Start: CCS(=O)[O-]

| product | reaction energy (kJ/mol) |
|---|---|
| C=C.[O-]SO | 167 ± 2 |
| C/C=S(\[O-])O | 171 ± 1 |
| C/C=S(/[O-])O | 160 ± 2 |

* * *

Start: CCC(C)C(F)=C=C(Br)N=O

| product | reaction energy (kJ/mol) |
|---|---|
| CCC1(C)C(F)=C1/C(Br)=N\O | 22 ± 3 |
| Br.CC/C(C)=C(/F)C#CN=O | 93 ± 3 |
| CC/C(C)=C(F)\C=C(\Br)N=O | -74 ± 3 |
| C=CCC.O=NC(Br)C#CF | 202 ± 3 |

* * *

Start: CC(=N)C(N)OCO/C=C/N

| product | reaction energy (kJ/mol) |
|---|---|
| CC(=N)C=N.N/C=C/OCO | 55 ± 3 |
| C#CN.CC(=N)C(N)OCO | 119 ± 3 |

* * *

Start: C=CC(N)(O)C(=O)CN

| product | reaction energy (kJ/mol) |
|---|---|
| C=CC(=O)C(=O)CN.N | 46 ± 3 |
| C=CC(=N)C(=O)CN.O | 54 ± 3 |
| NC1(O)CCNCC1=O | -60 ± 3 |
| C[C@@H]1[C@@H](N)C(=O)[C@@]1(N)O | 1 ± 3 |
| C[C@@H]1O[C@@]1(N)C(=O)CN | 40 ± 3 |